Loss of ammonia, calculated (gas phase, no zero-point energy; closed-shell steps only; ±0.6 kcal/mol)

barrier in kcal/mol
CC1CCCC1(N)N | CC1CCCC1=N.N | 57.1
C=C1CNNC1(C)N | C=C1CNN=C1C.N | 58.1
NC1CC=CN1 | N.c1cc[nH]c1 | 66.9
CC/C(=C(/Cl)CN)N(C)N | C=N/C(CC)=C(\Cl)CN.N | 69.8
C[C@H]1OCC[C@]1(C)N | CC1=CCOC1C.N | 70.5
C[C@H](F)[C@@](C)(N)S | C=C(S)C(C)F.N | 73.4